Lowest calculated barriers found (gas phase, electronic energies; relative to separate molecules; products apart, ions in contact; closed-shell steps only; machine-learned potential)

From CCN1C[C@@H](N)C[C@]1(C)CF

| product | barrier (kcal/mol) | reaction energy (kcal/mol) |
|---|---|---|
| CCNCC(N)C/C(C)=C\F | 65.7 ± 0.8 | 12.9 ± 0.8 |
| CCN1CC=CC1(C)CF.N | 72.3 ± 0.8 | 15.1 ± 0.8 |
| CCN(CC=N)C(C)(C)CF | 102.5 ± 0.8 | 17.1 ± 0.8 |

From C/C=N/C=O.CNOC1NN1

| product | barrier (kcal/mol) | reaction energy (kcal/mol) |
|---|---|---|
| CNO[C@@H]1NN1[C@H](C)/N=C\O | 10.9 ± 0.8 | -16.9 ± 0.8 |

From CC1(C)C=CC1(N)Br

| product | barrier (kcal/mol) | reaction energy (kcal/mol) |
|---|---|---|
| CC1(C)C=CC1=[NH2+].[Br-] | 14.7 ± 0.6 | 4.7 ± 0.6 |
| CC1(C)C[C@@H]2N[C@@]21Br | 82.9 ± 0.6 | 12.3 ± 0.6 |

From BC/C(=C\C)C(=N)C(=O)O

| product | barrier (kcal/mol) | reaction energy (kcal/mol) |
|---|---|---|
| C/C=C1\CBNC1C(=O)O | 22.3 ± 0.7 | -57.4 ± 0.7 |

From C=CNC(=C)C.COC1=NC1=O

| product | barrier (kcal/mol) | reaction energy (kcal/mol) |
|---|---|---|
| C=C(C)/N=C/CC1(O)N=C1OC | 18.6 ± 0.8 | -17.1 ± 0.8 |
| C=CN(C(=C)C)C1(O)N=C1OC | 38.1 ± 0.9 | -7.7 ± 0.8 |

From ClC1=NSC2(Cl)C=NC=C12

| product | barrier (kcal/mol) | reaction energy (kcal/mol) |
|---|---|---|
| Clc1nsc2c1C=NC2Cl | 13.5 ± 0.7 | -23.6 ± 0.7 |
| ClC1=NSC2=CN=CC21Cl | 35.9 ± 2.1 | 2.4 ± 0.7 |

From ClC1CCC1

| product | barrier (kcal/mol) | reaction energy (kcal/mol) |
|---|---|---|
| C1=CCC1.Cl | 61.3 ± 0.4 | 24.7 ± 0.4 |
| ClCC1CC1 | 65.5 ± 0.3 | 3.5 ± 0.3 |
| C=C.C=CCl | 69.8 ± 2.0 | 25.4 ± 0.3 |
| C=CCCCl | 77.1 ± 0.3 | -1.8 ± 0.3 |
| CC/C=C/Cl | 78.2 ± 2.0 | -2.3 ± 0.3 |
| C=CC(C)Cl | 80.5 ± 2.0 | -3.7 ± 0.3 |
| C=C(Cl)CC | 83.8 ± 2.0 | -4.7 ± 0.3 |

From CO[Si@@H](O)[C@@H](PN)N(C)O

| product | barrier (kcal/mol) | reaction energy (kcal/mol) |
|---|---|---|
| C=N[C@H](PN)[Si@H](O)OC.O | 53.0 ± 0.7 | -23.1 ± 0.7 |